Retro-[4+2] cycloaddition, calculated barrier and reaction energy (gas phase, electronic energies; products apart; closed-shell steps only; machine-learned potential)

(barrier, reaction energy; kcal/mol)
O=C1NNC2=C(C2)O1 | N=C1CC1=O.N=C=O | 27 ± 1 | -27 ± 1
CC[C@@]1([C@@H](C)N)CSNC=N1 | C=S.CC/C(=N\C=N)C(C)N | 49 ± 1 | 33 ± 1
C=C1NSC(CO)C=C1C | C=C=C(C)/C=C/CO.N=S | 83 ± 2 | 69 ± 2
O=C1SC2C=C2C1=O | O=C=C1C=C1.O=C=S | 32 ± 1 | 15 ± 1
OCC1OCN=C([SiH3])O1 | C=NC(=O)[SiH3].O=CCO | 34 ± 1 | 23 ± 1
CC[C@@]1([C@@H](C)N)CSNC=N1 | C=S.CC/C(=N/C=N)C(C)N | 65 ± 1 | 34 ± 1